Easiest reactions found, calculated (electronic energies, gas phase; relative to separate molecules; products apart, ions in contact; closed-shell steps only; machine-learned potential)

Reactions of [O-]CCCC(Cl)CCl

| product | barrier (kcal/mol) | reaction energy (kcal/mol) | kind |
|---|---|---|---|
| OCCC/C=C/Cl.[Cl-] | 5 ± 1 | -29 ± 1 | loss of chloride |
| OCCC[C-](Cl)CCl | 11 ± 1 | +8 ± 1 | [1,5] hydrogen shift |
| OCC/C=C/CCl.[Cl-] | 22 ± 1 | -39 ± 1 | loss of chloride |
| C1CO1.C=CCCl.[Cl-] | 45 ± 1 | +5 ± 1 |  |

Reactions of N=C1CSCO1.O=C=C=CO

| product | barrier (kcal/mol) | reaction energy (kcal/mol) | kind |
|---|---|---|---|
| NC1(C(=C=O)C=O)CSCO1 | 0 ± 1 | -33 ± 1 | addition |
| N=C1CSCO1.O=C=CC=O | 3 ± 1 | -18 ± 1 | hydrogen shift, carried by another molecule |
| NC1(C(=O)C#CO)CSCO1 | 46 ± 1 | +2 ± 1 | addition |

Reactions of C=C(OCC)C(C)F

| product | barrier (kcal/mol) | reaction energy (kcal/mol) | kind |
|---|---|---|---|
| C=C.CC(=O)C(C)F | 49 ± 1 | +8 ± 1 | loss of ethylene |
| C=CC(=C)OCC.F | 60 ± 1 | +13 ± 1 | loss of hydrogen fluoride |
| C=C.C=C(O)C(C)F | 70 ± 1 | +19 ± 1 | loss of ethylene |
| C=CC(C)F.CC=O | 80 ± 2 | +11 ± 1 | loss of acetaldehyde |

Reactions of CC/C(=C\C(N)Br)CCO

| product | barrier (kcal/mol) | reaction energy (kcal/mol) | kind |
|---|---|---|---|
| CC/C(=C\C=[NH2+])CCO.[Br-] | 16 ± 1 | +9 ± 1 | dissociation |
| Br.C/C=C(\C=C\N)CCO | 24 ± 1 | +16 ± 1 | loss of hydrogen bromide |
| C=C/C(=C/C(N)Br)CC.O | 73 ± 1 | +7 ± 1 | loss of water |
| CC[C@@H]1CCO[C@H]1[C@H](N)Br | 82 ± 1 | -12 ± 1 |  |

Reactions of C=NSCCl.CSC(Br)=C=S

| product | barrier (kcal/mol) | reaction energy (kcal/mol) | kind |
|---|---|---|---|
| C=NS[C@@H](Cl)S[C][C@@H](Br)SC | 49 ± 2 | +20 ± 1 | addition |
| CN(CC(=S)C(=S)Br)SCCl | 64 ± 1 | -22 ± 1 |  |

Reactions of C=C(F)C1=NN1.[N-]1OC2[S+]3OC123

| product | barrier (kcal/mol) | reaction energy (kcal/mol) | kind |
|---|---|---|---|
| C=C(F)C(=N)/N=[S+]\C1ON=C1[O-] | 0 ± 1 | -86 ± 2 |  |
| F/C(C[C@@]12[N-]O[C@@H]1SO2)=C1N=[NH+]\1 | 10 ± 1 | -10 ± 2 |  |

Reactions of CC=C=CPC.NC(F)S

| product | barrier (kcal/mol) | reaction energy (kcal/mol) | kind |
|---|---|---|---|
| CC/C(=C\PC)NC(F)S | 54 ± 1 | -33 ± 1 | addition |

Reactions of CCC#CCC(C)(C)N(C)S

| product | barrier (kcal/mol) | reaction energy (kcal/mol) | kind |
|---|---|---|---|
| C=C(C)N(C)S.C=C=CCC | 67 ± 1 | +23 ± 1 |  |

Reactions of [O-]CCCC(S)Cl

| product | barrier (kcal/mol) | reaction energy (kcal/mol) | kind |
|---|---|---|---|
| ClC1CCCO1.[SH-] | 22 ± 1 | -24 ± 1 |  |
| OC[CH-]CC(S)Cl | 43 ± 1 | +24 ± 1 | [1,3] hydrogen shift |
| [S-]OCCCCCl | 56 ± 1 | -7 ± 1 |  |
| C1CO1.C=CCl.[SH-] | 63 ± 1 | +23 ± 1 |  |

Reactions of C=CC1=CCC=NC1=S

| product | barrier (kcal/mol) | reaction energy (kcal/mol) | kind |
|---|---|---|---|
| S=C1N=CCC2CC=C12 | 45 ± 1 | +16 ± 1 | ring closure (ring of 4) |
| C1=CN=C2SCC=C2C1 | 48 ± 1 | -20 ± 1 |  |
| C=Cc1ccc[nH]c1=S | 89 ± 1 | -28 ± 1 | [1,3] hydrogen shift |

Reactions of OC1=CNC12NS2

| product | barrier (kcal/mol) | reaction energy (kcal/mol) | kind |
|---|---|---|---|
| OC1=CN/C1=[NH+]\[S-] | 26 ± 1 | -1 ± 1 | ring opening |
| N=C/C(O)=C1/NS1 | 33 ± 1 | -9 ± 1 | ring opening |
| N=C/C(O)=C1\NS1 | 34 ± 1 | -14 ± 1 | ring opening |
| OC1=CN=C1NS | 57 ± 1 | +14 ± 1 |  |

Reactions of CNCC#CF.FC#CC1C=C1

| product | barrier (kcal/mol) | reaction energy (kcal/mol) | kind |
|---|---|---|---|
| CNC/C=C(\F)C(F)=C=C1C=C1 | 28 ± 1 | -71 ± 1 | addition |
| CNC/C(=C\F)C(F)=C=C1C=C1 | 32 ± 1 | -68 ± 1 | addition |